Isomers by computed energy, kcal/mol (electronic energies, gas phase; best shapes found)

isomer,energy
CC(=O)N/N=C1/CC(CBr)=N1,0
C=C(N=N)/N=C(\CBr)C(C)=O,12 ± 1
CC(=O)C1(CBr)CC(N=N)=N1,15 ± 1
CC(=O)[C@@]12C/C(=N/N)N1[C@@H]2Br,26 ± 1
C=C([O-])C1(CBr)CC(N=N)=[NH+]1,59 ± 2

isomer,energy
CC(=O)CON=O,0
O=CCCON=O,5 ± 1
O=NC1COCO1,6 ± 1
O=NO/C=C/CO,16 ± 1
C=COCON=O,19 ± 1
O=NC1(CO)CO1,21 ± 1
O=N[C@@H]1O[C@@H]1CO,22 ± 1
O=NOCC1CO1,27 ± 1

isomer,energy
C=CC(CC)(CN)SC,0
CC[C@@]1(SC)[C@H](C)[C@H]1N,4 ± 1
CC[C@@]1(SC)CN[C@@H]1C,7 ± 1

isomer,energy
CSC(=O)C(N)CN,0
CSC(O)C(=N)CN,12 ± 1
CS/C(O)=C(\N)CN,15 ± 1
CS[C@@H]1O[C@@]1(N)CN,26 ± 1